[R]C1=CC(=O)C=CC1=O with hydrogen sulfide (addition): calculated barriers for 8 substituents R (gas phase, electronic energies; relative to separate molecules; lowest routes found; machine-learned potential)

R = cyclopropyl: O=C1C=CC(=O)C(C2CC2)=C1.S → O=C1C=CC(O)(S)C=C1C1CC1

R,barrier / kcal/mol,reaction energy / kcal/mol
cyclopropyl,31.8 ± 2.2,-3.5 ± 0.8
fluoromethyl,32.0 ± 2.1,-5.2 ± 0.8
acetoxy,32.2 ± 2.2,-4.2 ± 0.9
bromo,32.6 ± 2.1,-4.6 ± 0.7
methylthio,33.3 ± 2.1,-0.6 ± 0.8
2-hydroxyethyl,33.9 ± 2.2,-4.0 ± 0.8
trifluoromethoxy,34.4 ± 2.2,-3.8 ± 1.0
difluoromethyl,34.9 ± 2.2,-5.8 ± 0.9